Isomers, calculated energies in kJ/mol (gas phase, no zero-point energy; best shapes found; machine-learned potential, ±3 kJ/mol)

isomer,energy
N=C/C=C(\O)C(F)=S,0
O=C(C(F)=S)C1CN1,94
C=[NH+]/C=C(\[O-])C(F)=S,96
O/C(C(F)=S)=C1\CN1,141